Easiest reactions found, calculated (gas phase, no zero-point energy; products apart; from a machine-learned potential)

Start: C=CNC(=C=S)C#N

| product | barrier (kcal/mol) | reaction energy (kcal/mol) |
|---|---|---|
| N#CC1=C([S-])CC=[NH+]1 | 12.8 ± 0.6 | -19.2 ± 0.6 |
| C/C=N/C(=C=S)C#N | 61.1 ± 0.6 | -10.1 ± 0.6 |
| C=C=N.N#CC#CS | 64.8 ± 0.6 | 30.5 ± 0.6 |
| N#CC1=NCCC1=S | 68.6 ± 0.6 | -30.4 ± 0.6 |
| S=C1CC2N=C=C1N2 | 102.2 ± 2.1 | 75.8 ± 2.1 |

Start: NCCOC(=O)/C=C/CF

| product | barrier (kcal/mol) | reaction energy (kcal/mol) |
|---|---|---|
| OC1(/C=C/CF)NCCO1 | 44.5 ± 0.7 | 9.1 ± 0.7 |
| C=COC(=O)/C=C/CF.N | 72.0 ± 0.7 | 15.2 ± 0.7 |
| NCCOC(O)=C=CCF | 75.7 ± 0.7 | 42.6 ± 0.7 |
| C=C=CC(=O)OCCN.F | 77.1 ± 0.7 | 22.6 ± 0.7 |
| NCCO.O=C=C=CCF | 82.7 ± 0.7 | 54.2 ± 0.7 |